Lowest calculated barriers found (gas phase, no zero-point energy; reactants and products apart; closed-shell steps only; from a machine-learned potential, ±0.6 kcal/mol)

reaction, reaction energy, barrier (kcal/mol)
C=CC(C=O)N=C >> C#N.C/C=C/C=O  -5.7  41.4
C=CC(C=O)N=C >> C=CC1=NCOC1  -13.7  51.7
C=CC(C=O)N=C >> C=N/C=C/CC=O  -4.6  51.9
C=CC(C=O)N=C >> C=CC1(N=C)CO1  +14.6  54.9
C=CC(C=O)N=C >> O=CC1=NCCC1  -27.8  56.2
C=CC(C=O)N=C >> C=C/C(=C\[O-])[NH+]=C  +8.6  57.4
C=CC(C=O)N=C >> C=C/C(=C\O)N=C  +0.7  68.2
CC1NCN=C1S >> CC1NCNC1=S  -9.7  32.3
CC1NCN=C1S >> C=C/C(S)=N\CN  +17.9  69.7
CC1NCN=C1S >> C=NC(C)C(=N)S  +11.7  69.8
CC1NCN=C1S >> C.Sc1c[nH]cn1  -2.2  70.5
CC1NCN=C1S >> C=NC(C)(S)C=N  +17.6  71.0
CC1NCN=C1S >> CCNCN=C=S  +0.7  71.2
CC[C@H]1CN[C@](C)(O)S1 >> CCC(S)CNC(C)=O  -9.5  31.3
CC[C@H]1CN[C@](C)(O)S1 >> CCC(S)C/N=C(/C)O  +4.9  34.7
CC[C@H]1CN[C@](C)(O)S1 >> CCC(CN)SC(C)=O  -0.8  36.5
CC[C@H]1CN[C@](C)(O)S1 >> CCC1CN=C(C)S1.O  +2.2  46.0
CC[C@H]1CN[C@](C)(O)S1 >> C.CCC1CNC(=O)S1  -8.3  77.5
N/C(=C\[SiH3])C(=O)NC=S >> [NH2+]=C(C[SiH3])C(=O)/N=C\[S-]  +20.6  48.4
N/C(=C\[SiH3])C(=O)NC=S >> NC(=C\[SiH3])/C(O)=N\C=S  +20.0  50.8
N/C(=C\[SiH3])C(=O)NC=S >> N=C1[C@H]([SiH3])[C@@]1(O)NC=S  +43.5  59.5
N/C(=C\[SiH3])C(=O)NC=S >> N/C=C\[SiH3].O=C=NC=S  +30.3  116.5
C=C(S)C#CCC >> C=C1S/C1=C/CC  +1.0  58.9
C=C(S)C#CCC >> CC=C=C=C(C)S  +5.6  66.7
C=C(S)C#CCC >> C=C=C=C=CC.S  +37.7  72.7
C=C(S)C#CCC >> CC(S)=C=C1CC1  +17.6  76.3
CNOC(C)C(C)(C)N >> C=N.CC(O)C(C)(C)N  -19.2  59.4
CNOC(C)C(C)(C)N >> C=CC(C)(C)N.CNO  +19.7  63.8
CNOC(C)C(C)(C)N >> CNO[C-](C)C(C)(C)[NH3+]  +65.2  69.7
CSC1=CC1O.NCS >> CS[C@]1(SCN)C[C@H]1O  -41.5  33.7
CSC1=CC1O.NCS >> CS[C@]1(SCN)C[C@@H]1O  -41.5  36.4
CN1C(=S)CCC1N >> CNC(=S)CCC=N  +11.4  55.9
CN1C(=S)CCC1N >> C/N=C(\S)CCC=N  +25.4  58.9
CN1C(=S)CCC1N >> CN1C(S)=CCC1N  +22.9  65.4
CN1C(=S)CCC1N >> CN1C(=[NH2+])CCC1[S-]  +22.6  74.2
CN1C(=S)CCC1N >> CN1C=CCC1=S.N  +17.9  74.5
CN1C(=S)CCC1N >> CN1[C@H]2CC[C@]1(S)N2  +42.8  79.8